Substituent effects on [R]C1C=CCC1 with formonitrile oxide ([3+2] cycloaddition), calculated (electronic energies, gas phase; relative to separate molecules; lowest routes found; ±0.8 kcal/mol)

R = carboxy: C#[N+][O-].O=C(O)C1C=CCC1 → O=C(O)[C@H]1CC[C@@H]2ON=C[C@@H]21

R,barrier / kcal/mol,reaction energy / kcal/mol
cyano,11.4,-48.0
mercapto,11.4,-47.5
carboxy,11.5,-47.8
4-chlorophenyl,11.6,-47.5
hydroxymethyl,12.8,-47.3
H,14.3,-46.7
2-furyl,14.4,-48.3
2-oxopropyl,15.3,-48.6